Computed reactions, easiest found (gas phase, electronic energies; relative to separate molecules; machine-learned potential, ±0.02 eV)

reaction, barrier, reaction energy (eV)
O=C/C=C/C1CC1.S -> O/C=C\C(S)C1CC1 | 0.90 | -0.37
O=C/C=C/C1CC1.S -> OC(S)/C=C/C1CC1 | 1.47 | -0.32
O=C/C=C/C1CC1.S -> O=CCC(S)C1CC1 | 2.07 | -0.68
O=C/C=C/C1CC1.S -> O=CC(S)CC1CC1 | 2.22 | -0.74